Loss of hydrogen fluoride, calculated reaction energy (gas phase, no zero-point energy; products apart; closed-shell steps only; ±0.6 kcal/mol)

reaction energy in kcal/mol
CN1CN(O)NC1(C)F | C=C1NN(O)CN1C.F | 18.8
CC1(F)C=CNS1 | CC1=C=CNS1.F | 41.1
CC1=C(C(C)(N)F)N1 | CC(=N)C1=C(C)N1.F | 11.0
CN[C@H](C)C[C@](N)(F)C(C)C | CNC(C)CC(=N)C(C)C.F | 14.6
C=CCC(F)(Cl)NC | C=CC/C(Cl)=N\C.F | 13.8
C=CC(F)(Cl)CBO | C=C/C(Cl)=C\BO.F | 8.7
C=N[C@](N)(CF)[C@H](C)F | C=CC(N)(CF)N=C.F | 17.5
C=C(C#CC(C)F)C(N)=O | C=CC#CC(=C)C(N)=O.F | 11.4
CC[C@H](O)[C@H](F)CCl | CCC(O)/C=C\Cl.F | 15.0
O[C@H]1C[C@@H](Cl)[C@@H]1F | F.OC1C=C(Cl)C1 | 17.6